Calculated relative energies of isomers, kcal/mol (gas phase, electronic energies; best shapes found; ±0.5 kcal/mol)

isomer,energy
C/N=C(O)/C=C/N,0.0
C/N=C/C(N)[C]O,53.3
CN1[C@@H]2[C@H](N)[C@@]21O,64.4

---

isomer,energy
CC[C@@H]1C[C@@H](C)NS1,0.0
C/C=N/SC(C)CC,9.4
C=CNSC(C)CC,16.9

---

isomer,energy
N=CCC(O)CBr,0.0
CC1(Br)CCNO1,24.6
BrCC1CCNO1,31.9
ONC/C=C/CBr,43.2
ONCC/C=C\Br,45.0

---

isomer,energy
C=C1C/C1=N\CC,0.0
C=C1C/C1=N/CC,1.3
CCN1CC2=C1C2,56.0